Loss of water: 6 computed examples (gas phase, electronic energies; products apart; closed-shell steps only; ±0.6 kcal/mol)

barrier, reaction energy in kcal/mol
C/C(O)=C(\NO)[SiH2]N → C=C(O)C(=N)[SiH2]N.O: 42, -18
C/C=C(/C)C(O)O → C/C=C(/C)C=O.O: 44, +5
C[C@H](CN)[C@@H](O)C=N → C/C(=C\C=N)CN.O: 80, +13
CC(O)/C([SiH3])=C\N → C/C=C(/[SiH3])C=N.O: 41, +13
C=C(SC)C(O)CCN → C=C(/C=C\CN)SC.O: 74, +13
CC/C(CC=S)=N/CO → C=N/C(=C\C=S)CC.O: 45, +8